Partners for C[Si](C)(Cl)CC(N)=O: lowest calculated barriers found (gas phase, no zero-point energy; reactants and products apart; closed-shell steps only; ±0.8 kcal/mol)

barrier and reaction energy in kcal/mol
formic acid → C[Si](C)(Cl)CC(N)(O)OC=O   11   +5
methanol → CO[Si](C)(C)CC(N)=O.Cl   22   +1
hydrogen fluoride → C[Si](C)(Cl)CC(N)(O)F   24   +4
formonitrile oxide → C=C(N)O/C=N\O[Si](C)(C)Cl   25   -20
hydrogen sulfide → C[Si](C)(Cl)CC(N)(O)S   30   +9
methyl vinyl ether → COC(C)OC(=N)C[Si](C)(C)Cl   36   -7
ethanol → CCOC(=O)C[Si](C)(C)Cl.N   39   -3
hydrazine → C[Si](C)(Cl)CC(N)(O)NN   43   +1
2-methoxybutadiene → COC1=CCC(N)(C[Si](C)(C)Cl)OC1   50   0
nitrone → C=NC.C[Si](C)(Cl)CC1(N)OO1   62   +48